Loss of acetic acid, calculated (gas phase, no zero-point energy; closed-shell steps only; from a machine-learned potential, ±0.5 kcal/mol)

(barrier; kcal/mol)
C#C[C@@](N)(F)O[C@H](C)O>>C=C=C(N)F.CC(=O)O  40.6
CC(=O)OC(C)[NH3+]>>CC(=O)O.CC=[NH2+]  40.9
CC(=O)OC(C)[NH3+]>>C=C[NH3+].CC(=O)O  58.9
CC([NH3+])CC(=O)O>>CC(=O)O.CC=[NH2+]  90.0